Computed reactions, easiest found (gas phase, no zero-point energy; reactants and products apart; closed-shell steps only; machine-learned potential)

Reactions of C=C(C)CNC(=O)CCC
* C=C(C)COC(=N)CCC, barrier 2.52 ± 0.03 eV, reaction energy 0.75 ± 0.03 eV  ([3,3] sigmatropic shift)
* CCCC(=O)N1CC1(C)C, barrier 2.96 ± 0.03 eV, reaction energy 0.64 ± 0.03 eV
* CCC/C(O)=N/C=C(C)C, barrier 3.07 ± 0.03 eV, reaction energy 0.39 ± 0.03 eV
* C=C1CNC(CCC)OC1, barrier 3.26 ± 0.03 eV, reaction energy 0.89 ± 0.03 eV
* C=C(C)C[NH2+]/C([O-])=C/CC, barrier 3.33 ± 0.03 eV, reaction energy 1.90 ± 0.03 eV  ([1,3] hydrogen shift)
* CCCC(=O)/C=C(/C)CN, barrier 3.59 ± 0.03 eV, reaction energy 0.61 ± 0.03 eV
* C=C(C)CN=C=O.CCC, barrier 3.75 ± 0.03 eV, reaction energy 0.83 ± 0.03 eV

* * *

Reactions of CC(=C=S)CF.Cc1c[nH]cn1
* C[C@@H](CF)C(=S)[C@]1(C)C=NC=N1, barrier 1.85 ± 0.04 eV, reaction energy -0.37 ± 0.04 eV  (addition)
* CC1=N[C@@H](C(=S)[C@H](C)CF)N=C1, barrier 2.06 ± 0.04 eV, reaction energy -0.50 ± 0.04 eV  (addition)
* C/C(=C\F)C(=S)C1(C)CNC=N1, barrier 2.34 ± 0.04 eV, reaction energy -0.27 ± 0.04 eV  (addition)
* C[C@](C=S)(CF)[C@]1(C)C=NC=N1, barrier 2.39 ± 0.04 eV, reaction energy -0.22 ± 0.04 eV  (addition)
* CC1=N[C@@H]([C@](C)(C=S)CF)N=C1, barrier 2.96 ± 0.09 eV, reaction energy -0.52 ± 0.04 eV  (addition)

* * *

Reactions of CC1=C=COC=C1N
* C#C/C(C)=C(/N)C=O, barrier 0.49 ± 0.03 eV, reaction energy -1.10 ± 0.03 eV  (ring opening)
* CC1=C(N)COC#C1, barrier 3.08 ± 0.02 eV, reaction energy 1.68 ± 0.02 eV  ([1,5] hydrogen shift)

* * *

Reactions of CS[C@@H]1CP[C@](C)(SC)O1
* CS.CSC1CP=C(C)O1, barrier 2.30 ± 0.03 eV, reaction energy 0.65 ± 0.03 eV  (loss of methanethiol)
* C=C1OC(SC)CP1.CS, barrier 2.73 ± 0.03 eV, reaction energy 0.97 ± 0.03 eV  (loss of methanethiol)
* CS/C(C)=P\CC(O)SC, barrier 2.80 ± 0.03 eV, reaction energy 0.38 ± 0.03 eV
* CS/C(C)=P/CC(O)SC, barrier 2.81 ± 0.03 eV, reaction energy 0.49 ± 0.03 eV
* CS.CSC1(C)OC=CP1, barrier 2.82 ± 0.03 eV, reaction energy 0.95 ± 0.03 eV  (loss of methanethiol)
* C=C(PCC(O)SC)SC, barrier 3.04 ± 0.03 eV, reaction energy 0.54 ± 0.03 eV
* C.CSC1=PCC(SC)O1, barrier 4.18 ± 0.03 eV, reaction energy 0.60 ± 0.03 eV  (loss of methane)

* * *

Reactions of C/C(=C/N)N=C=C=O
* C/C(C=N)=N/C=C=O, barrier 0.31 ± 0.02 eV, reaction energy -0.62 ± 0.03 eV  ([1,5] hydrogen shift)

* * *

Reactions of FC(Cl)=C=C=C1C=CC1
* C=CC=C=C=C=C(F)Cl, barrier 1.55 ± 0.03 eV, reaction energy -0.05 ± 0.03 eV  (ring opening)